Calculated start, saddle point and product (gas phase, electronic energies; ±0.03 eV)

CC#CC(CF)CNC → C=C(C#CC)CNC.F (loss of hydrogen fluoride)

Start (Å)
C 0.197 3.088 1.814
C 0.017 1.687 1.439
C -0.153 0.534 1.127
C -0.311 -0.864 0.715
C 0.542 -1.740 1.617
F 0.343 -3.073 1.292
C 0.069 -1.044 -0.753
N -0.802 -0.261 -1.607
C -0.428 -0.363 -3.007
H 0.438 3.176 2.872
H 1.005 3.539 1.243
H -0.712 3.654 1.625
H -1.356 -1.156 0.834
H 0.269 -1.604 2.661
H 1.600 -1.518 1.483
H 1.133 -0.784 -0.876
H -0.044 -2.096 -1.017
H -0.753 0.707 -1.313
H 0.619 -0.095 -3.201
H -1.068 0.283 -3.604
H -0.577 -1.388 -3.346

Saddle point (Å), 2.75 eV above the start
C -0.173 3.074 1.974
C -0.021 1.700 1.505
C 0.099 0.556 1.138
C 0.220 -0.785 0.624
C 0.590 -1.824 1.496
F -1.145 -2.512 1.661
C 0.482 -0.917 -0.862
N -0.582 -0.289 -1.623
C -0.274 -0.239 -3.042
H -0.038 3.124 3.053
H 0.564 3.727 1.509
H -1.165 3.455 1.739
H -0.874 -1.470 0.926
H 0.708 -1.641 2.552
H 0.980 -2.752 1.107
H 1.468 -0.488 -1.097
H 0.516 -1.976 -1.123
H -0.717 0.650 -1.270
H 0.691 0.238 -3.263
H -1.058 0.304 -3.565
H -0.245 -1.252 -3.440

Product (Å), -0.15 eV from the start
C 0.249 3.116 2.048
C 0.458 1.745 1.595
C 0.643 0.600 1.253
C 0.806 -0.735 0.761
C 1.088 -1.762 1.571
F -2.382 -2.269 -0.486
C 0.631 -0.908 -0.723
N -0.686 -0.430 -1.150
C -0.791 -0.344 -2.605
H 0.400 3.190 3.123
H 0.944 3.795 1.558
H -0.764 3.445 1.824
H -1.787 -1.537 -0.672
H 1.222 -1.614 2.632
H 1.179 -2.764 1.178
H 1.428 -0.364 -1.246
H 0.714 -1.963 -0.981
H -0.840 0.485 -0.741
H 0.006 0.262 -3.046
H -1.754 0.082 -2.873
H -0.737 -1.347 -3.023

Bond lengths, start to saddle to product (Å; atoms in order): C4–H13 1.09, 1.33, 3.07; C5–F6 1.39, 1.87, 4.07; F6–H13 2.60, 1.30, 0.96


N[C@@H](CCCO)[C@H]1CO1 → NC(CC=O)CCCO

Start (Å)
C 0.873 0.667 0.317
C -0.226 0.407 -0.710
N 1.942 -0.320 0.168
C 0.352 0.565 1.724
C 0.752 1.523 2.754
O -0.533 1.609 2.128
C -0.934 -0.933 -0.557
C -1.828 -1.244 -1.744
O -1.103 -1.381 -2.959
H 1.218 1.699 0.176
H -0.954 1.216 -0.637
H 0.213 0.464 -1.709
H 2.303 -0.299 -0.777
H 2.714 -0.100 0.783
H 0.051 -0.428 2.040
H 1.436 2.321 2.491
H 0.731 1.235 3.797
H -0.197 -1.731 -0.439
H -1.553 -0.934 0.343
H -2.526 -0.425 -1.916
H -2.416 -2.145 -1.547
H -0.528 -2.144 -2.874

Saddle point (Å), 2.64 eV above the start
C 1.111 0.398 0.494
C 0.011 0.503 -0.579
N 2.030 -0.674 0.119
C 0.546 0.109 1.835
C 0.030 1.183 2.695
O -1.110 0.956 3.344
C -0.909 -0.710 -0.646
C -1.700 -0.748 -1.941
O -0.863 -0.890 -3.082
H 1.595 1.387 0.544
H -0.578 1.403 -0.389
H 0.501 0.640 -1.545
H 2.420 -0.491 -0.797
H 2.803 -0.726 0.770
H 0.255 -0.911 2.064
H -0.177 2.057 2.032
H 0.859 1.573 3.326
H -0.317 -1.622 -0.562
H -1.606 -0.702 0.195
H -2.237 0.188 -2.091
H -2.439 -1.552 -1.907
H -0.435 -1.746 -3.027

Product (Å), -0.93 eV from the start
C 1.124 0.542 0.487
C -0.015 0.532 -0.530
N 2.101 -0.485 0.126
C 0.641 0.259 1.911
C -0.359 1.282 2.361
O -1.489 1.028 2.703
C -0.874 -0.726 -0.508
C -1.741 -0.841 -1.749
O -0.974 -0.961 -2.941
H 1.563 1.550 0.479
H -0.650 1.407 -0.366
H 0.418 0.649 -1.526
H 2.478 -0.293 -0.793
H 2.880 -0.476 0.772
H 0.206 -0.735 1.983
H -0.006 2.330 2.351
H 1.501 0.312 2.587
H -0.232 -1.607 -0.436
H -1.524 -0.728 0.369
H -2.341 0.058 -1.880
H -2.428 -1.687 -1.652
H -0.491 -1.788 -2.897

Changing bonds at start, saddle and product (Å; atoms numbered as listed): C4–O6 1.43, 2.40, 2.40; C5–H17 1.08, 1.11, 2.11; C4–H17 2.21, 2.11, 1.10


CC(=O)C[C@H]1C[C@H]1S(C)(=O)=O → CC(=O)/C=C/CC=S(C)(=O)O

Start (Å)
C 1.757 -0.925 1.421
C 1.599 0.248 0.494
C 0.525 -0.072 1.504
S 1.466 -0.056 -1.229
C 0.971 1.507 -1.881
O 2.776 -0.347 -1.729
O 0.402 -0.999 -1.454
C -0.810 -0.666 1.141
C -1.705 0.263 0.353
C -2.885 -0.375 -0.322
O -1.469 1.451 0.261
H 2.522 -0.853 2.178
H 1.629 -1.904 0.979
H 2.214 1.117 0.684
H 0.492 0.652 2.306
H 1.770 2.222 -1.706
H 0.834 1.349 -2.947
H 0.046 1.818 -1.405
H -0.694 -1.586 0.572
H -1.343 -0.930 2.059
H -3.551 0.385 -0.715
H -3.418 -1.028 0.369
H -2.510 -0.997 -1.137

Saddle point (Å), 2.48 eV above the start
C 1.630 -0.788 1.486
C 2.057 0.136 0.379
C 0.350 -0.061 1.414
S 1.794 -0.103 -1.233
C 1.097 1.391 -1.858
O 2.875 -0.471 -2.091
O 0.658 -1.131 -1.317
C -0.805 -0.597 0.835
C -1.906 0.294 0.504
C -3.256 -0.337 0.261
O -1.745 1.504 0.390
H 2.228 -0.645 2.378
H 1.570 -1.839 1.222
H 2.612 1.034 0.602
H 0.331 0.951 1.792
H 1.826 2.182 -1.691
H 0.936 1.252 -2.924
H 0.173 1.599 -1.319
H -0.065 -0.927 -0.565
H -0.983 -1.664 0.931
H -3.982 0.433 0.016
H -3.582 -0.888 1.143
H -3.189 -1.051 -0.561

Product (Å), 2.08 eV from the start
C 1.479 -0.587 1.338
C 2.469 -0.143 0.286
C 0.166 0.107 1.184
S 2.122 -0.031 -1.277
C 1.268 1.434 -1.831
O 3.204 -0.191 -2.197
O 0.954 -1.082 -1.580
C -0.993 -0.499 0.885
C -2.233 0.291 0.651
C -3.520 -0.484 0.593
O -2.195 1.497 0.500
H 1.906 -0.314 2.304
H 1.329 -1.669 1.346
H 3.471 0.174 0.521
H 0.171 1.191 1.240
H 1.955 2.263 -1.676
H 1.026 1.322 -2.884
H 0.369 1.577 -1.233
H 0.219 -0.931 -0.960
H -1.057 -1.583 0.855
H -4.358 0.191 0.460
H -3.648 -1.068 1.506
H -3.480 -1.192 -0.236

Changing bonds at start, saddle and product (Å; atoms numbered as listed): C2–C3 1.51, 2.01, 2.48; C8–H19 1.09, 1.62, 2.25; O7–H19 2.38, 1.06, 0.97